Computed reactant, transition state and product (gas phase, no zero-point energy; ±0.6 kcal/mol)

C=C[C@H](F)[C@](N)(O)CC → C=CC(F)C(=O)CC.N (loss of ammonia)

Start (Å)
C 0.607 -2.427 -1.668
C 0.110 -2.046 -0.493
C 0.797 -1.061 0.388
F 1.087 -1.679 1.607
C -0.033 0.196 0.688
N 0.531 0.981 1.766
O -1.301 -0.273 1.112
C -0.158 1.046 -0.574
C -1.004 2.296 -0.382
H 0.084 -3.129 -2.300
H 1.551 -2.040 -2.029
H -0.832 -2.431 -0.126
H 1.752 -0.757 -0.047
H 0.900 0.366 2.480
H 1.283 1.571 1.435
H -1.636 0.397 1.713
H 0.845 1.318 -0.916
H -0.599 0.418 -1.348
H -2.009 2.032 -0.057
H -0.573 2.966 0.359
H -1.092 2.839 -1.321

Saddle point (Å), 39.5 kcal/mol above the start
C 0.522 -2.597 -1.594
C 0.022 -2.108 -0.461
C 0.734 -1.090 0.354
F 1.031 -1.637 1.614
C -0.146 0.154 0.568
N 0.343 0.878 1.852
O -1.394 -0.112 1.017
C -0.056 1.081 -0.646
C -0.932 2.317 -0.511
H -0.023 -3.319 -2.184
H 1.490 -2.283 -1.962
H -0.948 -2.400 -0.082
H 1.694 -0.823 -0.096
H 1.015 0.338 2.384
H 0.624 1.845 1.749
H -0.789 0.605 2.054
H 0.986 1.353 -0.836
H -0.392 0.490 -1.499
H -1.949 2.019 -0.267
H -0.580 2.990 0.274
H -0.939 2.884 -1.439

Product (Å), 5.2 kcal/mol from the start
C 0.676 -2.544 -1.675
C 0.054 -2.224 -0.543
C 0.504 -1.120 0.357
F 0.642 -1.612 1.643
C -0.528 0.008 0.362
N 1.339 1.345 2.217
O -1.380 0.064 1.215
C -0.405 0.995 -0.769
C -1.592 1.934 -0.870
H 0.304 -3.328 -2.318
H 1.573 -2.026 -1.986
H -0.842 -2.744 -0.225
H 1.470 -0.722 0.042
H 1.353 0.419 2.630
H 2.085 1.873 2.650
H 0.470 1.766 2.516
H 0.521 1.543 -0.579
H -0.250 0.440 -1.697
H -2.510 1.383 -1.067
H -1.731 2.479 0.062
H -1.442 2.653 -1.673

Bond lengths, start to saddle to product (Å; atoms in order): C5–N6 1.45, 1.55, 2.95; O7–H16 0.96, 1.40, 2.83; N6–H16 2.24, 1.18, 1.01


N=CC1CCC(=S)N1 → N=CC1CCC(S)=N1 ([1,3] hydrogen shift)

Start (Å)
N -1.687 0.229 -2.512
C -0.755 -0.182 -1.754
C -0.575 0.136 -0.295
C 0.729 0.899 -0.011
C 1.140 0.413 1.378
C 0.543 -0.975 1.473
S 0.904 -2.136 2.571
N -0.374 -1.070 0.493
H -2.345 0.809 -1.986
H 0.016 -0.819 -2.186
H -1.447 0.695 0.061
H 0.589 1.975 -0.083
H 1.476 0.600 -0.747
H 2.212 0.388 1.545
H 0.693 1.018 2.168
H -0.981 -1.872 0.444

Saddle point (Å), 40.6 kcal/mol above the start
N -1.652 0.202 -2.574
C -0.746 -0.193 -1.777
C -0.607 0.159 -0.323
C 0.677 0.972 -0.033
C 1.167 0.469 1.336
C 0.512 -0.874 1.404
S 0.599 -2.260 2.389
N -0.418 -1.040 0.508
H -2.325 0.793 -2.082
H 0.036 -0.842 -2.171
H -1.505 0.689 0.005
H 0.494 2.043 -0.063
H 1.421 0.737 -0.795
H 2.248 0.409 1.422
H 0.799 1.079 2.162
H -0.561 -2.237 1.153

Product (Å), 9.9 kcal/mol from the start
N -1.556 0.518 -2.683
C -0.730 -0.015 -1.879
C -0.612 0.235 -0.404
C 0.686 0.981 -0.035
C 1.065 0.371 1.316
C 0.317 -0.940 1.243
S 0.669 -2.194 2.406
N -0.572 -1.039 0.336
H -2.186 1.142 -2.176
H -0.002 -0.715 -2.289
H -1.496 0.788 -0.072
H 0.553 2.059 -0.004
H 1.456 0.755 -0.774
H 2.136 0.233 1.458
H 0.689 0.952 2.159
H -0.279 -3.026 1.958

Changing bonds at start, saddle and product (Å; atoms numbered as listed): N8–H16 1.01, 1.37, 2.58; S7–H16 2.85, 1.70, 1.34


C=C1CC(C)=CN1C=N → C#N.CC1=CN=C(C)C1 (loss of hydrogen cyanide)

Start (Å)
C -1.787 -0.541 -1.539
C -0.837 -0.242 -0.646
C -1.069 0.466 0.675
C 0.322 0.759 1.171
C 0.615 1.520 2.415
C 1.192 0.213 0.322
N 0.554 -0.439 -0.757
C 1.255 -1.254 -1.624
N 0.833 -2.084 -2.491
H -2.810 -0.290 -1.300
H -1.599 -0.971 -2.506
H -1.614 -0.171 1.378
H -1.661 1.372 0.533
H 0.196 1.020 3.289
H 0.178 2.519 2.375
H 1.688 1.625 2.566
H 2.270 0.207 0.365
H 2.329 -1.135 -1.499
H -0.180 -2.146 -2.488

Saddle point (Å), 40.4 kcal/mol above the start
C -1.547 -0.684 -1.717
C -0.695 -0.004 -0.827
C -0.997 0.504 0.557
C 0.375 0.822 1.084
C 0.640 1.421 2.419
C 1.254 0.500 0.130
N 0.625 -0.009 -1.051
C 1.161 -1.590 -1.457
N 0.397 -2.443 -1.841
H -2.586 -0.768 -1.427
H -1.397 -0.477 -2.772
H -1.530 -0.238 1.159
H -1.636 1.389 0.504
H 0.246 0.788 3.216
H 0.160 2.397 2.516
H 1.708 1.551 2.584
H 2.329 0.597 0.150
H 2.218 -1.544 -1.240
H -0.849 -1.782 -1.748

Product (Å), -3.3 kcal/mol from the start
C -1.851 -0.584 -1.411
C -0.780 -0.138 -0.479
C -1.013 0.719 0.733
C 0.381 0.874 1.264
C 0.748 1.650 2.480
C 1.177 0.179 0.436
N 0.465 -0.441 -0.631
C 1.837 -2.405 -2.658
N 2.344 -3.142 -3.388
H -2.353 0.277 -1.853
H -1.431 -1.193 -2.206
H -1.679 0.221 1.444
H -1.484 1.671 0.472
H 0.274 1.235 3.370
H 0.424 2.689 2.395
H 1.825 1.643 2.633
H 2.246 0.049 0.498
H 1.357 -1.714 -1.975
H -2.609 -1.162 -0.882

Changing bonds at start, saddle and product (Å; atoms numbered as listed): N7–C8 1.38, 1.72, 3.14; N9–H19 1.01, 1.41, 5.89; C1–H19 2.46, 1.30, 1.09